Calculated relative energies of isomers, kJ/mol (electronic energies, gas phase; best shapes found; ±2 kJ/mol)

CCCCN(N)C=O  0
C[C@H]1CCN(N)[C@H]1O  25
CC(C=O)CCNN  71

CC(=O)/C(C)=C/Cl  0
CC1=C(C)C(Cl)O1  104
CC1=COC1(C)Cl  112